Computed reactions, easiest found (gas phase, no zero-point energy; reactants and products apart; closed-shell steps only)

reaction, barrier, reaction energy (kcal/mol)
NCSC1=CN1.O=C(P)C1=CC1>>NCSC1=N[C@H]1[C@@H]1C[C@H]1C(=O)P,-2.2 ± 0.9,-95.8 ± 0.9
C#CCC(O)O.C[SiH2]C(O)=S>>C[SiH2]C(=O)S/C=C/CC(O)O,30.4 ± 0.8,-37.0 ± 0.8
C#CCC(O)O.C[SiH2]C(O)=S>>C[SiH2]C(O)(S)C=C=CC(O)O,31.3 ± 0.8,-6.5 ± 0.8
C#CCC(O)O.C[SiH2]C(O)=S>>C#CCC(O)OC(=S)[SiH2]C.O,60.3 ± 0.8,1.2 ± 0.8
C#CCC(O)O.C[SiH2]C(O)=S>>C/C=C(\CC(O)O)[SiH2]C(O)=S,67.1 ± 0.8,-35.0 ± 0.8
B[C@H](C#C)[C@@H](C)[SiH3]>>BC=C=C.C=C[SiH3],46.6 ± 0.5,15.6 ± 0.5
B[C@H](C#C)[C@@H](C)[SiH3]>>BC1=CC([SiH3])CC1,64.0 ± 0.5,-36.6 ± 0.5
C=CC(C)C(C)(C)O>>C/C=C/C.CC(C)=O,44.1 ± 0.3,8.6 ± 0.3
C=CC(C)C(C)(C)O>>C=CC(C)C(=C)C.O,69.2 ± 0.3,16.0 ± 0.3
C=CC(C)C(C)(C)O>>C=CC(C)=C(C)C.O,71.9 ± 0.3,12.0 ± 0.3
C=CC(C)C(C)(C)O>>CC1CCOC1(C)C,77.1 ± 0.3,-9.3 ± 0.3
C=CC(C)C(C)(C)O>>C=CCC.CC(C)=O,85.7 ± 0.3,11.1 ± 0.3
C=CC(C)C(C)(C)O>>C.C=CC(C)C(C)=O,86.9 ± 0.4,8.2 ± 0.3
C/C(O)=C(\C)SCBr>>CBr.CC(=O)C(C)=S,57.7 ± 0.6,12.9 ± 0.6
C/C(O)=C(\C)SCBr>>CC(=O)C(C)SCBr,69.8 ± 0.6,-4.0 ± 0.6
C/C(O)=C(\C)SCBr>>C=C=C(C)SCBr.O,87.9 ± 0.6,32.9 ± 0.6
C/C(O)=C(\C)SCBr>>C.CC(=C=O)SCBr,93.8 ± 0.6,20.0 ± 0.6
C/C(O)=C(\C)SCBr>>C=C=C(C)O.SCBr,94.6 ± 0.6,44.7 ± 0.6
OC1=CC2=NCC(Br)SN2C1>>C=NC1=NCC(O)=C1.S=CBr,43.1 ± 0.8,32.4 ± 0.8
OC1=CC2=NCC(Br)SN2C1>>OC1=CC(NCC(=S)Br)=NC1,74.2 ± 2.1,-1.6 ± 0.8
OC1=CC2=NCC(Br)SN2C1>>O[C@]12C=C=NC[C@@H](Br)SN1C2,76.1 ± 0.8,52.1 ± 0.8
OC1=CC2=NCC(Br)SN2C1>>CN1SC(Br)CN=C1C=C=O,89.5 ± 0.8,14.3 ± 0.8
OC1=CC2=NCC(Br)SN2C1>>Oc1cc2n(c1)SC(Br)CN2,93.0 ± 0.8,4.2 ± 0.8
C=CCC[C@H](CBr)[C@@H](C)O>>C[C@H]1OCCCC[C@@H]1CBr,71.3 ± 0.7,-10.1 ± 0.7
C=CCC[C@H](CBr)[C@@H](C)O>>C=CCC/C(=C/C)CBr.O,71.8 ± 0.7,11.4 ± 0.7
C=CCC[C@H](CBr)[C@@H](C)O>>C[C@@H](O)[C@@H]1CC[C@H](C)[C@@H]1Br,85.2 ± 0.7,-20.5 ± 0.7
C=CCC[C@H](CBr)[C@@H](C)O>>C=CCCCCBr.CC=O,90.6 ± 0.7,12.9 ± 0.7
C=CCC[C@H](CBr)[C@@H](C)O>>CC(O)C1(CBr)CCCC1,93.8 ± 0.8,-17.2 ± 0.7
C=CCC[C@H](CBr)[C@@H](C)O>>O[C@@H]1CCCCC[C@@H]1CBr,105.8 ± 0.8,-17.6 ± 0.7
CN[S+]1[BH2-]C1(C)F>>CC(F)[BH-]1S[NH+]1C,24.0 ± 0.5,-30.3 ± 0.5
CN[S+]1[BH2-]C1(C)F>>CNSBC(C)F,28.0 ± 0.5,-17.9 ± 0.5
CN[S+]1[BH2-]C1(C)F>>C/C=[BH-]/[S+]=N/C.F,61.8 ± 0.5,24.9 ± 0.5
CN[S+]1[BH2-]C1(C)F>>C=C1[BH2-][S+]1NC.F,66.6 ± 0.5,19.5 ± 0.5
CN[S+]1[BH2-]C1(C)F>>CNBC(C)(F)S,73.8 ± 0.6,-48.0 ± 0.5